Computed barriers and reaction energies (gas phase, no zero-point energy; reactants and products apart; closed-shell steps only; machine-learned potential)

S=C=NC[CH:1]=[O:2].[NH3:3] → S=C=NC[CH:1]([OH:2])[NH2:3] (addition): broken N3–H4; formed C1–N3, O2–H4; Ea = 110 ± 2 kJ/mol   ΔE -60 ± 2 kJ/mol

O=CCN=[C:1]=[S:2].[NH3:3] → O=CC/N=[C:1](/[SH:2])[NH2:3] (addition): broken N3–H4; formed C1–N3, S2–H4; Ea = 142 ± 2 kJ/mol   ΔE -27 ± 2 kJ/mol

C[CH2:2][OH:3].O=C(O)C[CH2:1]N=C=S → C[CH3:2].O=C(O)C[CH:1](N=C=S)[OH:3] (exchange): broken C1–H4, C2–O3; formed C1–O3, H4–C2; Ea = 434 ± 9 kJ/mol   ΔE -30 ± 3 kJ/mol

C1CNN([SH:1])C1.F[C:3](N1ON1Cl)=[O:2] → F[C:3](N1ON1Cl)([S:1]N1CCCN1)[OH:2] (addition): broken S1–H4; formed S1–C3, H4–O2; Ea = 154 ± 4 kJ/mol   ΔE -63 ± 4 kJ/mol

O[CH:4]=[CH2:3].S=[C:2]=N[CH2:1]C1CCC1 → O[CH:4]([C:2](=S)/N=[CH:1]\C1CCC1)[CH3:3] (addition): broken C1–H5; formed C2–C4, H5–C3; Ea = 158 ± 3 kJ/mol   ΔE -50 ± 3 kJ/mol

O[CH:4]=[CH2:3].S=[C:2]=N[CH2:1]C1CCC1 → O[CH2:4][CH2:3][C:2](=S)/N=[CH:1]\C1CCC1 (addition): broken C1–H5; formed C2–C3, H5–C4; Ea = 174 ± 3 kJ/mol   ΔE -33 ± 3 kJ/mol

O[CH:4]=[CH2:3].S=[C:2]=N[CH2:1]C1CCC1 → O[CH:4]([C:2](=S)/N=[CH:1]/C1CCC1)[CH3:3] (addition): broken C1–H5; formed C2–C4, H5–C3; Ea = 189 ± 3 kJ/mol   ΔE -54 ± 3 kJ/mol

CCC[N:1]=[C:2]=S.[ClH:3] → CCC[NH:1][C:2](=S)[Cl:3] (addition): broken Cl3–H4; formed N1–H4, C2–Cl3; Ea = 102 ± 2 kJ/mol   ΔE -33 ± 2 kJ/mol

CCCN=[C:1]=[S:2].[ClH:3] → CCC/N=[C:1](/[SH:2])[Cl:3] (addition): broken Cl3–H4; formed C1–Cl3, S2–H4; Ea = 113 ± 2 kJ/mol   ΔE +11 ± 2 kJ/mol

C=C[CH:3]=[CH2:2].O=[CH:1]CN=C=S → C=C[CH2:3][CH2:2][C:1](=O)CN=C=S (addition): broken C1–H4; formed C1–C2, H4–C3; Ea = 193 ± 3 kJ/mol   ΔE -112 ± 3 kJ/mol

C=C[CH:3]=[CH2:2].O=[CH:1]CN=C=S → C=C[CH:3]([C:1](=O)CN=C=S)[CH3:2] (addition): broken C1–H4; formed C1–C3, H4–C2; Ea = 217 ± 3 kJ/mol   ΔE -118 ± 3 kJ/mol

C=C[CH:4]=[CH2:3].O=[CH:2][CH2:1]N=C=S → C=C[CH:4]([CH:2]=O)[CH2:3][CH2:1]N=C=S (two become one): broken C1–C2; formed C1–C3, C2–C4; Ea = 285 ± 3 kJ/mol   ΔE -99 ± 3 kJ/mol

C(C=[CH2:4])=[CH2:3].C[N:1]=[C:2]=S → C[N:1]1[C:2](=S)[CH2:3]C=C[CH2:4]1 ([4+2] cycloaddition): formed N1–C4, C2–C3; Ea = 140 ± 2 kJ/mol   ΔE -127 ± 2 kJ/mol

C=C[CH:3]=[CH2:4].S=[C:2]=N[CH3:1] → C=C[CH:3]([C:2](=S)N=[CH2:1])[CH3:4] (addition): broken C1–H5; formed C2–C3, H5–C4; Ea = 183 ± 2 kJ/mol   ΔE -21 ± 2 kJ/mol

C=[CH:4]C=[CH2:3].C[N:1]=[C:2]=S → C=[C:4]=C[CH2:3][C:2](=S)[NH:1]C (addition): broken C4–H5; formed N1–H5, C2–C3; Ea = 200 ± 2 kJ/mol   ΔE -17 ± 2 kJ/mol

C(C=[CH2:4])=[CH2:3].O[C:1](CN=C=S)=[O:2] → O[C:1]1(CN=C=S)[O:2][CH2:4]C=C[CH2:3]1 ([4+2] cycloaddition): formed C1–C3, O2–C4; Ea = 142 ± 3 kJ/mol   ΔE -51 ± 3 kJ/mol

C=C[CH:3]=[CH2:2].O=C(CN=C=S)[OH:1] → C=C[CH:3]([O:1]C(=O)CN=C=S)[CH3:2] (addition): broken O1–H4; formed O1–C3, H4–C2; Ea = 182 ± 3 kJ/mol   ΔE -61 ± 3 kJ/mol

CC(=O)CN=[C:1]=[S:2].[BrH:3] → CC(=O)C/N=[C:1](/[SH:2])[Br:3] (addition): broken Br3–H4; formed C1–Br3, S2–H4; Ea = 89 ± 2 kJ/mol   ΔE -4 ± 2 kJ/mol

C[C:2](=C=[CH2:1])[CH:3](C)N=[CH2:4] → C[C:2]#C[CH2:1][CH2:4]/N=[CH:3]/C ([3,3] sigmatropic shift): broken C2–C3; formed C1–C4; Ea = 133 ± 2 kJ/mol   ΔE -22 ± 2 kJ/mol

C=[C:1]=[C:2](C)C(C)[N:3]=[CH2:4] → C=[C:1]1[C@@:2]2(C)[C@H](C)[N:3]2[CH2:4]1 (rearrangement): formed C1–C4, C2–N3; Ea = 143 ± 3 kJ/mol   ΔE +10 ± 2 kJ/mol

C=N[CH:3]([C:2](C)=C=[CH2:1])[CH3:4] → C=N[CH:3]=[CH2:4].C[C:2]#C[CH3:1] (fragmentation): broken C2–C3, C4–H5; formed C1–H5; Ea = 237 ± 2 kJ/mol   ΔE +87 ± 2 kJ/mol

CC(C)C[N:1]=[C:2]=S.O[BH2:3] → CC(C)C[N:1]([CH:2]=S)[BH:3]O (addition): broken B3–H4; formed N1–B3, C2–H4; Ea = 64 ± 3 kJ/mol   ΔE -189 ± 3 kJ/mol

B[OH:3].CC(C)C[N:1]=[C:2]=S → B[O:3][C:2](=S)[NH:1]CC(C)C (addition): broken O3–H4; formed N1–H4, C2–O3; Ea = 173 ± 3 kJ/mol   ΔE -39 ± 3 kJ/mol

CC(C)[CH2:1]N=C=S.O[BH2:2] → CC(C)[CH:1](N=C=S)[BH:2]O.[H:3][H:4] (exchange): broken C1–H3, B2–H4; formed C1–B2, H3–H4; Ea = 200 ± 3 kJ/mol   ΔE +10 ± 3 kJ/mol

CC(C)C[N:1]=[C:2]=S.O[BH2:3] → CC(C)C[NH:1][BH:3]O.[S+]#[C-:2] (exchange): broken N1–C2, B3–H4; formed N1–B3, N1–H4; Ea = 223 ± 3 kJ/mol   ΔE +8 ± 3 kJ/mol

F[CH2:4][CH2:1][N:2]=C=[S:3] → C(#[N:2])[SH:3].F[CH:4]=[CH2:1] (fragmentation): broken C1–N2, C4–H5; formed S3–H5; Ea = 223 ± 2 kJ/mol   ΔE +117 ± 2 kJ/mol

S=C=N[CH2:1][CH2:2][F:3] → S=C=N[CH:1]=[CH2:2].[FH:3] (loss of hydrogen fluoride): broken C1–H4, C2–F3; formed F3–H4; Ea = 270 ± 2 kJ/mol   ΔE +40 ± 2 kJ/mol

FC[CH2:1][N:2]=[C:3]=[S:4] → FC[CH2:1][C:3]1=[N:2][S:4]1 (rearrangement): broken C1–N2; formed C1–C3, N2–S4; Ea = 290 ± 9 kJ/mol   ΔE +144 ± 2 kJ/mol

S=[C:2]=[N:1]C[CH2:3][F:4] → S=[C:2]([N:1]1C[CH2:3]1)[F:4] (rearrangement): broken C3–F4; formed N1–C3, C2–F4; Ea = 335 ± 2 kJ/mol   ΔE +130 ± 2 kJ/mol

FC[CH2:1]N=[C:2]=S → FC/[CH:1]=N/[CH:2]=S ([1,3] hydrogen shift): broken C1–H3; formed C2–H3; Ea = 340 ± 2 kJ/mol   ΔE +81 ± 2 kJ/mol

FC[CH2:1]N=[C:2]=[S:3] → FC[CH:1]1N=[C:2]1[SH:3] (rearrangement): broken C1–H4; formed C1–C2, S3–H4; Ea = 370 ± 2 kJ/mol   ΔE +153 ± 2 kJ/mol